Isomers, calculated energies in kcal/mol (electronic energies, gas phase; best shapes found; ±0.6 kcal/mol)

C=Cc1cc(C)c[nH]c1=O < C=C=C1CC(C)=CNC1=O < C=C=C1CC(C)=CN=C1O < C=C=C1CC(C)C=NC1=O
0.0, 30.4, 40.4, 42.7

---

OC(=S)CC(Br)Br < CC(Br)(Br)C(O)=S < OC1(S)CC1(Br)Br
0.0, 2.3, 30.5

---

C[C@H]1CSC(Cl)(Cl)[C@H]1CO < CC1(C)SC(Cl)(Cl)C1CO < C[C@H]1COC[C@H]1C(S)(Cl)Cl < C=C(C)C(CO)C(S)(Cl)Cl < CC1(C)OCC1C(S)(Cl)Cl
0.0, 10.2, 14.8, 21.6, 24.8

---

C[N+]1(C)[BH2-]C(/C(Cl)=C(/O)S)S1 < CN(C)SC1[BH2-][SH+]C(O)=C1Cl < CN(C)[SH+]C1[BH2-]SC(O)=C1Cl < CN(C)SC1[BH2-]SC([OH2+])=C1Cl
0.0, 10.2, 15.0, 50.9

---

CB[SiH](CO)C(C)=O < C=C(O)[SiH](BC)CO < CB/[Si](CO)=C(/C)O
0.0, 8.2, 19.7

---

O=C=NCC=S < O=C1NCC1=S < OC1=NCC1=S < C=NC(O)=C=S < O=C1N2CC12S
0.0, 7.8, 20.7, 35.4, 39.4

---

C/C(F)=C(\F)C(=O)ON < C/C(ON)=C(\F)C(=O)F < CC(F)(ON)C(F)=C=O
0.0, 1.2, 21.0

---

CC(=O)SC(C)(C)CO < CC(=O)C(O)C(C)(C)S < CC(C)SC(C)(O)C=O < CC1(C)S[C@](C)(O)[C@H]1O
0.0, 3.2, 6.0, 9.4

---

CC/C=N/C(=S)Cl < CCC1N=C(Cl)S1 < CC/C=N\C(=S)Cl
0.0, 0.8, 1.3

---

C#CN/C(=N/C)S/C=C\C < C=NC1(S/C=C\C)CC1=N < C=NC1(S/C=C\C)NC1=C < C=C1N/C1=N/CC(C)C=S
0.0, 1.1, 6.6, 10.1